Computed reactions and their energies (gas phase, electronic energies; products apart; machine-learned potential)

reaction, reaction energy (kcal/mol)
COC(C)P12=[NH+][BH-]1C2>>C=[BH-]/[NH+]=P\C(C)OC,38.2 ± 2.1
COC(C)P12=[NH+][BH-]1C2>>B=N.C=PC(C)OC,44.1 ± 0.6
COC(C)P12=[NH+][BH-]1C2>>COP1CBNC1C,-26.1 ± 0.6
COC(C)P12=[NH+][BH-]1C2>>CC1OCBNP1C,-19.0 ± 0.6
COC(C)P12=[NH+][BH-]1C2>>COP1NBCC1C,-37.5 ± 0.6
COC(C)P12=[NH+][BH-]1C2>>C=CP12=[NH+][BH-]1C2.CO,15.9 ± 0.6
COC(C)P12=[NH+][BH-]1C2>>C=BNPC(C)OC,27.0 ± 0.6
COC(C)P12=[NH+][BH-]1C2>>C.CC1O[B-]23CP12=[NH+]3,-6.1 ± 0.6
CC/C(CS)=N/C(=O)Cl>>CCC1(/N=C(\O)Cl)CS1,10.0 ± 0.6
CC/C(CS)=N/C(=O)Cl>>CCC1=NC(=O)SC1.Cl,-6.6 ± 0.6
CC/C(CS)=N/C(=O)Cl>>CC/C(=C/S)N=C=O.Cl,7.2 ± 0.6
CC/C(CS)=N/C(=O)Cl>>CC/C(=C\S)N=C=O.Cl,9.2 ± 0.6
CC/C(CS)=N/C(=O)Cl>>O/C(Cl)=N\C1(CS)CC1,24.1 ± 0.6
O=C(O)C(O)/C(=C/O)CO>>C=C(C=O)C(O)C(=O)O.O,2.7 ± 0.4
O=C(O)C(O)/C(=C/O)CO>>O/C=C1\COC(O)(O)C1O,7.0 ± 0.4
O=C(O)C(O)/C(=C/O)CO>>O/C=C(\CO)[C@]1(O)O[C@H]1O,31.1 ± 0.4
O=C(O)C(O)/C(=C/O)CO>>O=C(O)[C@]1(O)[C@@H](CO)[C@H]1O,8.8 ± 0.4
O=C(O)C(O)/C(=C/O)CO>>O=C=O.OC=C(CO)CO,-5.4 ± 0.4
O=C(O)C(O)/C(=C/O)CO>>C=O.O=C(O)C(O)/C=C/O,21.1 ± 0.4